Computed reactions, easiest found (gas phase, no zero-point energy; reactants and products apart; closed-shell steps only)

# NC(=O)CCBr.Oc1ccccc1

| product | barrier (kcal/mol) | reaction energy (kcal/mol) | kind |
|---|---|---|---|
| N[C@](O)(CCBr)[C@@H]1C=CC=CC1=O | 34.9 ± 0.9 | 19.4 ± 0.9 | addition |
| N=C(CCBr)OC1(O)C=CC=CC1 | 56.3 ± 0.9 | 24.5 ± 0.9 | addition |
| N=C(CCBr)OC1C=C(O)C=CC1 | 58.5 ± 0.9 | 28.2 ± 0.9 | addition |
| N=C(CCBr)OC1C=CC=C(O)C1 | 63.0 ± 0.9 | 28.1 ± 0.9 | addition |
| N[C@H](CCBr)O[C@H]1C=CC=CC1=O | 76.3 ± 1.0 | 33.1 ± 0.9 | addition |

---

# C#CC(C)Br.CC(=O)O.O

| product | barrier (kcal/mol) | reaction energy (kcal/mol) | kind |
|---|---|---|---|
| C=C(OC(C)(O)O)C(C)Br | 73.0 ± 0.7 | -27.4 ± 0.7 |  |

---

# O.O=[N+]([O-])CCBr

| product | barrier (kcal/mol) | reaction energy (kcal/mol) | kind |
|---|---|---|---|
| O.[O-]/[N+](O)=C\CBr | 37.4 ± 0.5 | 11.4 ± 0.5 |  |
| [O-][N+](O)(O)CCBr | 50.0 ± 0.5 | 34.1 ± 0.5 | addition |
| O=[NH+][O-].OCCBr | 72.4 ± 0.5 | 11.6 ± 0.5 |  |

---

# O=CCCBr

| product | barrier (kcal/mol) | reaction energy (kcal/mol) | kind |
|---|---|---|---|
| C=C.O=CBr | 55.9 ± 0.4 | 22.2 ± 0.4 | loss of ethylene |
| Br.C=CC=O | 58.0 ± 0.4 | 17.9 ± 0.4 | loss of hydrogen bromide |
| O/C=C/CBr | 67.1 ± 0.4 | 6.7 ± 0.4 | [1,3] hydrogen shift |
| CC(Br)C=O | 72.6 ± 0.4 | -1.4 ± 0.3 |  |
| O[C@H]1C[C@@H]1Br | 78.3 ± 0.4 | 19.6 ± 0.3 |  |
| BrC1CCO1 | 79.7 ± 0.4 | 18.2 ± 0.3 |  |